Loss of hydrogen, calculated barrier and reaction energy (electronic energies, gas phase; products apart; closed-shell steps only; ±2 kJ/mol)

(barrier, reaction energy; kJ/mol)
COC/[N+](C)=C\[BH2-]S | COC/[N+](C)=C\B[S-].[H][H] | 160 | 75
NC1=CNOC1 | Nc1cnoc1.[H][H] | 216 | 4
CC1=C(C)C(C)SN1 | Cc1nsc(C)c1C.[H][H] | 257 | 5
C#C[C@@H](O)[C@H](S)CP | C#CC(=O)C(S)CP.[H][H] | 274 | 106
CC(C)=CO[SiH3] | CC1=CO[SiH2]C1.[H][H] | 294 | 48
NCC(S)=C1CC1 | NCC(=S)C1=CC1.[H][H] | 297 | 199
CO[SiH](N)CCl | CO[Si](=N)CCl.[H][H] | 327 | 236
CC[B-](C)(C=O)[N+](C)(C)P | CC[B-]1(C)C(=O)C[N+]1(C)P.[H][H] | 345 | 106
C/C=[N+](/C)[B-](F)(F)F | C=C[N+](=C)[B-](F)(F)F.[H][H] | 373 | 176
CNC(F)(F)OC | C=NC(F)(F)OC.[H][H] | 444 | 156